Calculated start, saddle point and product (electronic energies, gas phase; ±2 kJ/mol)

C=C(O)CCN(C)N → CN1CCC(C)(O)N1

Start (Å)
C 0.574 1.878 2.071
C 0.242 1.678 0.796
O -0.893 2.182 0.221
C 1.086 0.958 -0.206
C 0.369 -0.074 -1.069
N 0.122 -1.334 -0.383
C -0.340 -2.341 -1.323
N -0.848 -1.104 0.639
H -0.056 2.450 2.738
H 1.476 1.442 2.466
H -1.403 2.629 0.900
H 1.920 0.484 0.307
H 1.495 1.713 -0.883
H 1.008 -0.305 -1.921
H -0.566 0.352 -1.463
H -0.504 -3.278 -0.795
H 0.414 -2.502 -2.092
H -1.282 -2.044 -1.811
H -1.783 -1.094 0.227
H -0.805 -1.888 1.275

Saddle point (Å), 224 kJ/mol above the start
C 0.296 0.932 2.123
C -0.036 0.974 0.670
O -1.077 1.825 0.239
C 1.105 0.969 -0.345
C 0.697 -0.095 -1.345
N 0.224 -1.170 -0.465
C -0.538 -2.203 -1.135
N -0.588 -0.491 0.503
H -0.486 1.394 2.732
H 1.274 1.336 2.369
H -1.300 2.363 1.001
H 2.029 0.683 0.149
H 1.205 1.959 -0.782
H 1.513 -0.473 -1.957
H -0.108 0.270 -2.001
H -0.856 -2.951 -0.413
H 0.108 -2.682 -1.868
H -1.420 -1.800 -1.654
H -1.580 -0.480 0.246
H -0.240 -0.554 1.624

Product (Å), -74 kJ/mol from the start
C 0.472 0.707 2.009
C -0.113 0.920 0.631
O -0.920 2.075 0.584
C 0.964 1.018 -0.473
C 0.703 -0.217 -1.330
N 0.020 -1.104 -0.388
C -0.662 -2.210 -1.017
N -0.934 -0.251 0.261
H -0.327 0.657 2.750
H 1.149 1.521 2.261
H -1.517 2.045 1.336
H 1.961 0.992 -0.037
H 0.846 1.947 -1.025
H 1.604 -0.687 -1.718
H 0.038 0.028 -2.175
H -1.163 -2.804 -0.258
H 0.070 -2.829 -1.532
H -1.407 -1.867 -1.752
H -1.573 0.102 -0.464
H 1.015 -0.236 2.029

Changing bonds at start, saddle and product (Å; atoms numbered as listed): N8–H20 1.01, 1.18, 2.63; C1–H20 4.09, 1.66, 1.09; C2–N8 2.99, 1.57, 1.48


C#CC1(N)CCN1S → C#CC(=N)N(S)CC

Start (Å)
C -1.306 -1.028 -2.113
C -0.495 -0.646 -1.308
C 0.446 -0.187 -0.277
N 1.742 -0.007 -0.856
C 0.216 -0.963 1.057
C -0.692 0.202 1.476
N -0.011 1.024 0.453
S -0.840 2.268 -0.354
H -2.015 -1.354 -2.834
H 1.989 -0.760 -1.480
H 2.446 0.098 -0.139
H -0.230 -1.948 0.970
H 1.136 -0.999 1.636
H -1.742 0.011 1.241
H -0.599 0.597 2.484
H 0.031 3.250 -0.090

Saddle point (Å), 382 kJ/mol above the start
C -1.263 -1.163 -2.046
C -0.441 -0.618 -1.351
C 0.536 0.076 -0.528
N 1.824 0.252 -0.977
C 0.393 -0.964 1.222
C -0.579 0.180 1.412
N 0.019 1.064 0.397
S -0.907 2.317 -0.301
H -1.980 -1.639 -2.667
H 1.947 -0.325 -1.805
H 1.465 -0.596 0.070
H -0.002 -1.966 1.110
H 1.281 -0.906 1.852
H -1.601 -0.117 1.157
H -0.575 0.658 2.388
H -0.039 3.309 -0.066

Product (Å), -51 kJ/mol from the start
C -0.575 -1.729 -2.204
C -0.205 -0.696 -1.704
C 0.309 0.542 -1.161
N 1.269 1.194 -1.701
C 0.120 -0.723 1.743
C -0.911 0.027 0.920
N -0.313 0.992 -0.009
S 0.203 2.470 0.639
H -0.904 -2.639 -2.643
H 1.544 0.740 -2.565
H 0.795 -1.285 1.100
H -0.373 -1.423 2.417
H 0.706 -0.029 2.345
H -1.514 -0.663 0.331
H -1.585 0.588 1.563
H 1.511 2.196 0.797

Bond lengths, start to saddle to product (Å; atoms in order): C3–C5 1.56, 2.04, 3.17; N4–H11 1.01, 1.40, 3.77; C5–H11 2.74, 1.61, 1.09